Easiest reactions found, calculated (gas phase, no zero-point energy; reactants and products apart; closed-shell steps only; from a machine-learned potential)

# CN1OC12NCCS2
- C/[N+]([O-])=C1/NCCS1: barrier 99 ± 2 kJ/mol   ΔE -44 ± 2 kJ/mol
- CN1SCCNC1=O: barrier 139 ± 9 kJ/mol   ΔE -240 ± 2 kJ/mol
- C=NC1(O)NCCS1: barrier 204 ± 2 kJ/mol   ΔE -168 ± 2 kJ/mol
- CN1O/C1=N\CCS: barrier 256 ± 2 kJ/mol   ΔE 69 ± 2 kJ/mol

---

# CC1NPCO1.NC(Cl)=C=O
- C[C@H]1NP([C@](N)(Cl)C=O)CO1: barrier 73 ± 3 kJ/mol   ΔE -174 ± 3 kJ/mol
- C[C@H]1NPC[C@](N)(Cl)C(=O)O1: barrier 234 ± 9 kJ/mol   ΔE -236 ± 3 kJ/mol

---

# CC(=O)[C@]1([C@](C)(N)O)OOS1
- CC(=N)O.CC(=O)C(=O)SO: barrier 51 ± 9 kJ/mol   ΔE -326 ± 3 kJ/mol
- CC(=O)S(=O)C(=O)C(C)(N)O: barrier 67 ± 9 kJ/mol   ΔE -291 ± 3 kJ/mol

---

# O=C(S)[C@]1(F)NC[C@@H]1S
- O=C(S)[C@]1(F)[NH2+]C[C@@H]1[S-]: barrier 140 ± 3 kJ/mol   ΔE 117 ± 3 kJ/mol
- O=C(S)C(F)NCC=S: barrier 296 ± 3 kJ/mol   ΔE 11 ± 3 kJ/mol
- CNC(F)(C=S)C(=O)S: barrier 305 ± 3 kJ/mol   ΔE 10 ± 3 kJ/mol

---

# C=C/C(=C\N(C)CO)SC
- CSC1=CCC1N(C)CO: barrier 174 ± 3 kJ/mol   ΔE 34 ± 3 kJ/mol
- C=C/C(=C\NC)SC.C=O: barrier 213 ± 3 kJ/mol   ΔE 68 ± 3 kJ/mol
- C=CC(/C=N\C)SC.C=O: barrier 232 ± 3 kJ/mol   ΔE 94 ± 3 kJ/mol
- CC/C=C(\C=N\CO)SC: barrier 274 ± 3 kJ/mol   ΔE -33 ± 3 kJ/mol
- CN(/C=C1\CCCS1)CO: barrier 401 ± 3 kJ/mol   ΔE -68 ± 3 kJ/mol

---

# O=C1CC(F)C1.S=C1CCS1
- F[C@H]1C=C(O[C@@]2(S)CCS2)C1: barrier 164 ± 3 kJ/mol   ΔE 46 ± 3 kJ/mol
- F[C@H]1C=C(OS[C@H]2CCS2)C1: barrier 215 ± 3 kJ/mol   ΔE 80 ± 3 kJ/mol

---

# CC1(N=C=O)CCO1
- C=C1CCO1.N#CO: barrier 196 ± 2 kJ/mol   ΔE 194 ± 2 kJ/mol
- CC1=CCO1.N#CO: barrier 218 ± 2 kJ/mol   ΔE 209 ± 2 kJ/mol
- C/C(CC=O)=N/C=O: barrier 229 ± 2 kJ/mol   ΔE 1 ± 2 kJ/mol
- C=C(C)N=C=O.C=O: barrier 248 ± 2 kJ/mol   ΔE 58 ± 2 kJ/mol
- C=C.CC(=O)N=C=O: barrier 271 ± 2 kJ/mol   ΔE -1 ± 2 kJ/mol

---

# N#CC(O)/N=C(\F)Br
- F.N#CBr.N#CC=O: barrier 186 ± 2 kJ/mol   ΔE 92 ± 2 kJ/mol
- N#CC=O.N=C(F)Br: barrier 212 ± 2 kJ/mol   ΔE 52 ± 2 kJ/mol
- O=C/N=C(\F)Br.[C-]#[NH+]: barrier 238 ± 2 kJ/mol   ΔE 105 ± 2 kJ/mol
- N#C/C=N\C(O)(F)Br: barrier 274 ± 2 kJ/mol   ΔE -16 ± 2 kJ/mol
- OC1(/N=C(\F)Br)C=N1: barrier 315 ± 2 kJ/mol   ΔE 133 ± 2 kJ/mol

---

# CN1NN1[SiH2]C(Cl)CC#N
- C[N+](=N)[N-][SiH2]C(Cl)CC#N: barrier 124 ± 9 kJ/mol   ΔE -117 ± 3 kJ/mol
- C/N=[NH+]\[N-][SiH2]C(Cl)CC#N: barrier 162 ± 9 kJ/mol   ΔE -119 ± 3 kJ/mol
- C/N=N/N[SiH2]C(Cl)CC#N: barrier 169 ± 3 kJ/mol   ΔE -200 ± 3 kJ/mol
- CN1[N-][NH+]1[SiH2]C(Cl)CC#N: barrier 197 ± 3 kJ/mol   ΔE 129 ± 3 kJ/mol
- CN1NN1[SiH](Cl)CCC#N: barrier 229 ± 3 kJ/mol   ΔE -176 ± 3 kJ/mol

---

# C[C@H](Cl)[C@@H](C)C(C)(N)N
- CC(=N)[C@H](C)[C@H](C)Cl.N: barrier 231 ± 3 kJ/mol   ΔE 45 ± 3 kJ/mol

---

# N[C@H]1C[SiH2][C@@H]2CN12
- N=CC[SiH2]C1CN1: barrier 248 ± 2 kJ/mol   ΔE 42 ± 2 kJ/mol
- C1=CN2CC2[SiH2]1.N: barrier 251 ± 2 kJ/mol   ΔE 63 ± 2 kJ/mol
- [CH2-][N+]1=C[SiH2]CC1N: barrier 256 ± 9 kJ/mol   ΔE 53 ± 2 kJ/mol
- NC1CN=CC[SiH2]1: barrier 277 ± 9 kJ/mol   ΔE -49 ± 2 kJ/mol
- C[SiH2]C1CN1C=N: barrier 289 ± 2 kJ/mol   ΔE 24 ± 2 kJ/mol

---

# C[SiH2]C(CF)CCl
- C=CCCl.C[SiH2]F: barrier 158 ± 2 kJ/mol   ΔE -87 ± 2 kJ/mol
- C=CCF.C[SiH2]Cl: barrier 193 ± 2 kJ/mol   ΔE -24 ± 2 kJ/mol
- C=C(CF)[SiH2]C.Cl: barrier 247 ± 2 kJ/mol   ΔE 76 ± 2 kJ/mol
- C[SiH2]CC(Cl)CF: barrier 251 ± 2 kJ/mol   ΔE -6 ± 2 kJ/mol
- C=C(CCl)[SiH2]C.F: barrier 256 ± 2 kJ/mol   ΔE 51 ± 2 kJ/mol
- C[SiH2]C(C)(Cl)CF: barrier 286 ± 2 kJ/mol   ΔE -5 ± 2 kJ/mol
- C[SiH2]CC(F)CCl: barrier 316 ± 2 kJ/mol   ΔE -11 ± 2 kJ/mol
- C[SiH2]C(Cl)CCF: barrier 334 ± 2 kJ/mol   ΔE -1 ± 2 kJ/mol